Calculated reactions (gas phase, electronic energies; relative to separate molecules; closed-shell steps only)

# O[C@@H]1[C@@H]2C[C@]12Br
→ O=C[C@@H]1C[C@H]1Br: activation energy 33.2 ± 0.4 kcal/mol
→ C=C(Br)/C=C/O: activation energy 38.5 ± 0.4 kcal/mol
→ O=CC1(Br)CC1: activation energy 42.1 ± 0.4 kcal/mol
→ C=C/C(Br)=C/O: activation energy 46.0 ± 2.1 kcal/mol
→ OC1C=C(Br)C1: activation energy 62.1 ± 0.4 kcal/mol
→ OC1(Br)C=CC1: activation energy 62.8 ± 0.5 kcal/mol

---

# CCC[SiH3].OC1(O)CCC1
→ CCC.OC1(O[SiH3])CCC1: activation energy 49.6 ± 0.7 kcal/mol
→ CCC.OC1(O)CC([SiH3])C1: activation energy 85.0 ± 0.7 kcal/mol

---

# C=CS[C@@H](S)[C@](C)(N)Cl
→ C=CSC(S)C(C)=N.Cl: activation energy 26.4 ± 0.7 kcal/mol  (loss of hydrogen chloride)
→ CC(N)(Cl)C=S.CC=S: activation energy 33.4 ± 0.7 kcal/mol
→ C=CS.CC(N)(Cl)C=S: activation energy 43.0 ± 0.6 kcal/mol

---

# C=CCC.CC1=C(CS)C1
→ C/C=C/C[C@@]1(C)C[C@@H]1CS: activation energy 22.2 ± 0.7 kcal/mol  (addition)
→ C=C1C[C@@]1(CS)[C@@H](C)CC: activation energy 34.9 ± 0.7 kcal/mol  (addition)

---

# CCCCC(C)(O)N(C)C
→ CCCCC(C)=O.CNC: activation energy 37.3 ± 0.7 kcal/mol  (loss of dimethylamine)
→ CC(=O)N(C)C.CCCC: activation energy 74.2 ± 0.7 kcal/mol

---

# C=C=C=C(C)C(C)NC
→ C=CC#CC.C=CNC: activation energy 58.0 ± 0.6 kcal/mol
→ C=C(C#CC)C(C)NC: activation energy 61.6 ± 0.6 kcal/mol  ([1,5] hydrogen shift)
→ C=C=C=C(C)C=C.CN: activation energy 72.1 ± 0.6 kcal/mol  (loss of methylamine)
→ CC#C[C@@]1(C)C[C@H]1NC: activation energy 77.0 ± 0.7 kcal/mol